Substitution at carbon, calculated (gas phase, no zero-point energy; relative to the pair in contact; products in contact; closed-shell steps only; from a machine-learned potential)

reaction energy, barrier in kcal/mol
- O=[N+]([O-])CF.[Cl-] → O=[N+]([O-])CCl.[F-]: 26.6 ± 0.5, 29.7 ± 0.5
- C=C(C)CF.C[O-] → C=C(CF)OC.[CH3-]: 41.4 ± 0.5, 51.8 ± 0.5
- CC(=O)OC(=O)C[N+](=O)[O-].[Br-] → CC(=O)OC(=O)CBr.O=N[O-]: 15.8 ± 0.9, 28.2 ± 0.8
- FCC(F)(F)F.[Cl-] → FC(F)(F)CCl.[F-]: 28.9 ± 0.5, 34.4 ± 0.5
- C=[O+]C.CC(=O)OC(=O)CN → C/[O+]=C(/C)OC(=O)CN.C=O: 4.0 ± 0.8, 54.0 ± 0.8
- CC(=O)OC(=O)CC(C)C.[Cl-] → C=C([O-])OC(C)=O.CC(C)Cl: 34.7 ± 0.8, 59.6 ± 0.8
- Cc1ccc(CF)cc1.[Br-] → Cc1ccc(CBr)cc1.[F-]: 30.4 ± 0.7, 39.2 ± 0.7
- COCCC(=O)OC(C)=O.[Cl-] → CC(=O)[O-].COCCC(=O)Cl: 15.0 ± 0.8, 26.6 ± 0.8
- FCF.[Br-] → FCBr.[F-]: 41.0 ± 0.4, 42.7 ± 0.3
- CC#CCC(=O)OC(C)=O.[Cl-] → CCl.[C-]#CCC(=O)OC(C)=O: 53.0 ± 0.8, 107.7 ± 0.8
- CC(=O)OC(=O)Cc1ccc(Cl)cc1.[Br-] → CC(=O)Br.O=C([O-])Cc1ccc(Cl)cc1: 22.3 ± 1.1, 27.5 ± 1.1
- CC(=O)OC(C)=O.[C-]#N → CC(=O)C#N.CC(=O)[O-]: -1.5 ± 0.6, 12.2 ± 0.6
- C#CCF.C=C[O-] → C#CCOC=C.[F-]: -1.6 ± 0.5, 23.6 ± 0.5
- CC(=O)OC(=O)Cc1ccccc1.[Cl-] → CC(=O)Cl.O=C([O-])Cc1ccccc1: 18.9 ± 1.0, 23.5 ± 1.0
- C=[O+]C.CC(=O)OC(=O)CN → C=O.CO/C(CN)=[O+]\C(C)=O: -0.3 ± 0.8, 47.9 ± 0.8